Substitution at carbon: 6 computed examples (gas phase, electronic energies; relative to the pair in contact; products in contact; closed-shell steps only; machine-learned potential, ±0.7 kcal/mol)

(barrier, reaction energy; kcal/mol)
- CO/C=C\C(=O)OC.[Cl-] → CCl.COC(=O)/C=C\[O-]: 24.9, +11.5
- COC(=O)/C=C/OC(F)(F)F.[CH2-]C#N → CCC#N.O=C([O-])/C=C/OC(F)(F)F: 44.0, -50.3
- COC(=O)/C=C/C#N.[Cl-] → COC(=O)/C=C/Cl.[C-]#N: 47.9, +35.1
- C=C(C)/C=C/C(=O)OC.[C-]#N → C=C(C)/C=C/C(=O)[O-].CC#N: 61.8, -30.0
- COC(=O)/C=C/C(F)F.[Cl-] → COC(=O)/C=C/C(F)Cl.[F-]: 73.8, +33.6
- CC/C=C/C(=O)OC.[Br-] → CC/C=C\Br.CO[C-]=O: 91.5, +71.1